Reactions found by calculation (gas phase, no zero-point energy; reactants and products apart)

reactant: CC1(C)C([SH:4])=[N:3]1.CP1CC[C:1]1=[O:2]
product: CP1CC[C:1]1([OH:2])[N:3]1C(=[S:4])C1(C)C
bonds: broken S4–H5; formed C1–N3, O2–H5
barrier: 38 ± 4 kJ/mol
reaction energy: -68 ± 4 kJ/mol

reactant: CC1(C)N=C1[SH:3].CP1C[CH2:1][C:2]1=O
product: CP(C[CH3:1])[C:2](=O)[S:3]C1=NC1(C)C
bonds: broken C1–C2, S3–H4; formed C1–H4, C2–S3
barrier: 179 ± 4 kJ/mol
reaction energy: -93 ± 4 kJ/mol

---

reactant: CC1=N[O:1][CH:2]1Br
product: C/C(N=[O:1])=[CH:2]\Br
bonds: broken O1–C2
barrier: 140 ± 2 kJ/mol
reaction energy: 6 ± 2 kJ/mol

reactant: C[C:1]1=[N:2][O:3][CH:4]1Br
product: Br[CH:4]=[O:3].C[C:1]#[N:2]
bonds: broken C1–C4, N2–O3
barrier: 148 ± 9 kJ/mol
reaction energy: -191 ± 2 kJ/mol

reactant: CC1=[N:1]O[CH:2]1[Br:3]
product: CC1=[CH:2]O[N:1]1[Br:3]
bonds: broken C2–Br3; formed N1–Br3
barrier: 250 ± 9 kJ/mol
reaction energy: 128 ± 2 kJ/mol

reactant: Br[CH:5]1[C:2]([CH3:1])=[N:3][O:4]1
product: Br[CH:5]=[O:4].[CH2:1]=[C:2]=[NH:3]
bonds: broken C1–H6, C2–C5, N3–O4; formed N3–H6
barrier: 280 ± 2 kJ/mol
reaction energy: -74 ± 2 kJ/mol